Easiest reactions found, calculated (gas phase, no zero-point energy; products apart; machine-learned potential)

Start: C#CCC(=O)CC(O)F
1. C#CCC(=C)O.O=CF; barrier 162 ± 3 kJ/mol, ΔE 77 ± 3 kJ/mol
2. C#CCC(=O)CC=O.F; barrier 189 ± 3 kJ/mol, ΔE 50 ± 3 kJ/mol  (loss of hydrogen fluoride)
3. OC(F)Cc1ccco1; barrier 250 ± 3 kJ/mol, ΔE -130 ± 3 kJ/mol
4. O[C@@H](F)C[C@H]1C=C=CO1; barrier 276 ± 3 kJ/mol, ΔE 172 ± 3 kJ/mol
5. C#CC/C(O)=C/C(O)F; barrier 300 ± 3 kJ/mol, ΔE 32 ± 3 kJ/mol  ([1,3] hydrogen shift)
6. C#CCC(C)=O.O=CF; barrier 367 ± 3 kJ/mol, ΔE 32 ± 3 kJ/mol

Start: CCC(O)CC(=O)C[SiH3]
1. C=C(O)C[SiH3].CCC=O; barrier 169 ± 3 kJ/mol, ΔE 119 ± 3 kJ/mol
2. CCC(O)C/C(O)=C/[SiH3]; barrier 264 ± 3 kJ/mol, ΔE 44 ± 3 kJ/mol  ([1,3] hydrogen shift)
3. CC/C=C/C(=O)C[SiH3].O; barrier 279 ± 3 kJ/mol, ΔE 63 ± 3 kJ/mol  (loss of water)
4. CCC(O)/C=C(/O)C[SiH3]; barrier 294 ± 3 kJ/mol, ΔE 64 ± 3 kJ/mol  ([1,3] hydrogen shift)
5. C=[SiH2].CCC(O)CC=O; barrier 305 ± 3 kJ/mol, ΔE 211 ± 3 kJ/mol
6. C/C=C/CC(=O)C[SiH3].O; barrier 319 ± 3 kJ/mol, ΔE 68 ± 3 kJ/mol  (loss of water)
7. CCC1CC(=O)O1.C[SiH3]; barrier 353 ± 3 kJ/mol, ΔE 53 ± 3 kJ/mol
8. CC.O=CCC(=O)C[SiH3]; barrier 394 ± 3 kJ/mol, ΔE 79 ± 3 kJ/mol  (loss of ethane)

Start: O=C(O)CC(=O)CCO
1. C=C(O)CCO.O=C=O; barrier 106 ± 2 kJ/mol, ΔE 16 ± 2 kJ/mol  (loss of carbon dioxide)
2. C=C(O)CC(=O)O.C=O; barrier 174 ± 2 kJ/mol, ΔE 120 ± 2 kJ/mol  (loss of formaldehyde)
3. O=C(O)CC1(O)CCO1; barrier 224 ± 2 kJ/mol, ΔE 46 ± 2 kJ/mol
4. O=C(O)/C=C(/O)CCO; barrier 250 ± 2 kJ/mol, ΔE 13 ± 2 kJ/mol  ([1,3] hydrogen shift)
5. O=C(O)/C=C(\O)CCO; barrier 267 ± 2 kJ/mol, ΔE -3 ± 2 kJ/mol  ([1,3] hydrogen shift)
6. OC/C=C1/CC(O)(O)O1; barrier 268 ± 2 kJ/mol, ΔE 145 ± 2 kJ/mol
7. C=CC(=O)CC(=O)O.O; barrier 270 ± 2 kJ/mol, ΔE 53 ± 2 kJ/mol  (loss of water)
8. OC/C=C1\CC(O)(O)O1; barrier 276 ± 2 kJ/mol, ΔE 146 ± 2 kJ/mol
9. O=C(O)C/C(O)=C\CO; barrier 290 ± 2 kJ/mol, ΔE 45 ± 2 kJ/mol  ([1,3] hydrogen shift)
10. CC(=O)CCO.O=C=O; barrier 320 ± 2 kJ/mol, ΔE -35 ± 2 kJ/mol  (loss of carbon dioxide)

Start: CSCC(=O)CC(O)P(C)C
1. C=C(O)CC(O)P(C)C.C=S; barrier 204 ± 3 kJ/mol, ΔE 154 ± 3 kJ/mol
2. CSC[C@@]1(O)C[C@@H](P(C)C)O1; barrier 230 ± 3 kJ/mol, ΔE 58 ± 3 kJ/mol
3. CSC/C(O)=C/C(O)P(C)C; barrier 240 ± 3 kJ/mol, ΔE 38 ± 3 kJ/mol
4. CSCC(=O)/C=C/P(C)C.O; barrier 268 ± 3 kJ/mol, ΔE 48 ± 3 kJ/mol  (loss of water)
5. CS/C=C(/O)CC(O)P(C)C; barrier 286 ± 3 kJ/mol, ΔE 40 ± 3 kJ/mol  ([1,3] hydrogen shift)
6. CP(C)C=O.CSCC(C)=O; barrier 395 ± 3 kJ/mol, ΔE 64 ± 3 kJ/mol